Calculated reactions, lowest barriers found (gas phase, electronic energies; products apart; machine-learned potential)

C=CCC1=C(C)CC1
* C=CCC(=C)C(=C)C, barrier 156 ± 1 kJ/mol, ΔE -30 ± 1 kJ/mol
* C=C1CC[C@@]12C[C@H]2C, barrier 179 ± 2 kJ/mol, ΔE 26 ± 1 kJ/mol
* CC1=CC[C@@]12C[C@H]2C, barrier 249 ± 2 kJ/mol, ΔE 31 ± 1 kJ/mol

---

CCOB(C)NCCO
* C.CCOB1NCCO1, barrier 220 ± 3 kJ/mol, ΔE -85 ± 3 kJ/mol
* C=C.CB(O)NCCO, barrier 293 ± 3 kJ/mol, ΔE 54 ± 3 kJ/mol
* C=CNB(C)OCC.O, barrier 306 ± 3 kJ/mol, ΔE 23 ± 3 kJ/mol
* CC=O.CCOB(C)N, barrier 312 ± 3 kJ/mol, ΔE 10 ± 3 kJ/mol